Calculated reactions (electronic energies, gas phase; closed-shell steps only)

{
 "reactant": "O=C[C@]1(O)CN[C@@H]1F",
 "reactions_kcal_mol": [
  {
   "product": "O=C1[C@@H](O)CN[C@@H]1F",
   "barrier": 36.9,
   "error": 0.6
  },
  {
   "product": "F.O=CC1(O)C=NC1",
   "barrier": 46.9,
   "error": 0.6,
   "type": "loss of hydrogen fluoride"
  },
  {
   "product": "[O-]/C=C(\\O)C/[NH+]=C/F",
   "barrier": 52.6,
   "error": 2.1,
   "type": "ring opening"
  },
  {
   "product": "O=C=C(O)CNCF",
   "barrier": 53.7,
   "error": 0.6
  },
  {
   "product": "C=N.O=C/C(O)=C/F",
   "barrier": 69.9,
   "error": 2.1,
   "type": "retro-[2+2] cycloaddition"
  },
  {
   "product": "O.O=CC1=CNC1F",
   "barrier": 82.1,
   "error": 0.6,
   "type": "loss of water"
  }
 ]
}

{
 "reactant": "CN(C=O)CC1CCC1",
 "reactions_kcal_mol": [
  {
   "product": "CNCC1CCC1.[C-]#[O+]",
   "barrier": 84.5,
   "error": 0.6,
   "type": "loss of carbon monoxide"
  },
  {
   "product": "C/N=C\\C1CCC1.C=O",
   "barrier": 88.6,
   "error": 0.6,
   "type": "loss of formaldehyde"
  },
  {
   "product": "C1=CCC1.CN(C)C=O",
   "barrier": 88.8,
   "error": 2.1
  },
  {
   "product": "C=C1CCC1.CNC=O",
   "barrier": 90.5,
   "error": 0.7
  },
  {
   "product": "CN(C=O)C1CCCC1",
   "barrier": 98.9,
   "error": 0.7
  }
 ]
}

{
 "reactant": "PC1=C=NCCO1",
 "reactions_kcal_mol": [
  {
   "product": "P=C1C=NCCO1",
   "barrier": 24.6,
   "error": 0.5,
   "type": "[1,3] hydrogen shift"
  },
  {
   "product": "C=C.N#CC(=O)P",
   "barrier": 25.2,
   "error": 0.5,
   "type": "retro-[4+2] cycloaddition"
  },
  {
   "product": "C=NC#CP.C=O",
   "barrier": 38.0,
   "error": 0.5,
   "type": "retro-[4+2] cycloaddition"
  }
 ]
}

{
 "reactant": "O=NCC1=CPS1",
 "reactions_kcal_mol": [
  {
   "product": "O=NCC(=S)C=P",
   "barrier": 27.3,
   "error": 0.5,
   "type": "ring opening"
  },
  {
   "product": "ON1CC12C=PS2",
   "barrier": 39.4,
   "error": 0.5
  }
 ]
}

{
 "reactant": "CC/C(=C/O)OCO",
 "reactions_kcal_mol": [
  {
   "product": "C=O.CCC(=O)CO",
   "barrier": 37.2,
   "error": 0.3,
   "type": "loss of formaldehyde"
  },
  {
   "product": "C=O.CC/C(O)=C/O",
   "barrier": 45.3,
   "error": 0.3,
   "type": "loss of formaldehyde"
  },
  {
   "product": "CCC([C]O)OCO",
   "barrier": 69.7,
   "error": 0.3,
   "type": "[1,2] hydrogen shift"
  }
 ]
}

{
 "reactant": "C/C(=N/C=S)C(=C=C=N)CF",
 "reactions_kcal_mol": [
  {
   "product": "CC1=C(CF)C(=C=N)SC=N1",
   "barrier": 18.6,
   "error": 2.1,
   "type": "ring closure (ring of 6)"
  },
  {
   "product": "C/C(N=C=S)=C(/C=C=N)CF",
   "barrier": 21.4,
   "error": 0.8,
   "type": "[1,5] hydrogen shift"
  }
 ]
}